Isomers, calculated energies in kcal/mol (gas phase, no zero-point energy; best shapes found; from a machine-learned potential, ±0.5 kcal/mol)

C=C(C)B(N)S < CC1(C)SB1N < CC1(C)NB1S < CC1(S)CB1N
0.0, 7.2, 34.2, 38.6

OCc1ncc[nH]1 < OCC1=NCC=N1 < OCC1N=CC=N1 < O/C=C1/N=CCN1 < C1=NC2(CO2)NC1
0.0, 14.2, 16.8, 23.5, 37.0